Loss of hydrogen fluoride, calculated barrier and reaction energy (gas phase, electronic energies; products apart; closed-shell steps only; machine-learned potential)

barrier, reaction energy in kcal/mol
CC[C@@H](O)[C@](N)(F)OC | CCC(O)C(=N)OC.F | 37.0 ± 0.7 | 10.2 ± 0.6
NC1(F)CC(F)=CO1 | F.N=C1CC(F)=CO1 | 38.5 ± 0.6 | 11.3 ± 0.6
OCC1=CPC(OF)CC1 | F.O=C1CCC(CO)=CP1 | 40.5 ± 2.1 | -73.8 ± 0.7
CC(N)(F)OC=N | CC(=N)OC=N.F | 42.1 ± 0.5 | 13.9 ± 0.5
C=C(Br)C(N)(F)CC | C=C(Br)C(=N)CC.F | 42.2 ± 0.6 | 13.4 ± 0.6
C[C@@H]([Si@H](C)C=S)[C@@](O)(F)Br | C[C@H](C(=O)Br)[Si@H](C)C=S.F | 43.6 ± 0.7 | -0.1 ± 0.7
O[C@@H](F)[C@@]1(Cl)CCS1 | F.O=CC1(Cl)CCS1 | 48.0 ± 0.6 | 11.5 ± 0.6
CC(C)(C)[C@@H]1N[C@@]1(C)F | CC1=NC1C(C)(C)C.F | 51.8 ± 0.6 | 17.2 ± 0.6
[N-]=[N+]=NC(=O)CCF | C=CC(=O)N=[N+]=[N-].F | 58.8 ± 0.6 | 11.5 ± 0.6
C[C@@](O)(F)[C@H](F)Cl | C/C(O)=C(/F)Cl.F | 60.6 ± 0.5 | 22.9 ± 0.5
C[C@H](CF)N(C)[C@@H](C)F | C=C(C)N(C)C(C)F.F | 62.7 ± 0.7 | 5.8 ± 0.6
C=C(CCF)SCPC | C=CC(=C)SCPC.F | 62.8 ± 0.6 | 9.8 ± 0.6
CCC(F)=C=C(C)Br | C=C(Br)C#CCC.F | 65.0 ± 0.6 | 11.8 ± 0.6
C[C@@](O)(F)[C@H](F)Cl | C[C@]1(F)O[C@@H]1Cl.F | 66.1 ± 0.5 | 27.3 ± 0.5
FC(F)(F)C1C=CC=C1 | F.FC(F)=C1C=CC=C1 | 68.4 ± 0.6 | 23.4 ± 0.6
N=C(F)C1CCO1 | F.N=C=C1CCO1 | 70.5 ± 0.5 | 37.2 ± 0.5
[N-]=[N+]=NC(=O)CC(F)(F)F | F.[N-]=[N+]=NC(=O)C=C(F)F | 71.4 ± 0.7 | 27.5 ± 0.7
CC(F)=C=C(C)C(=O)C#N | C=C=C=C(C)C(=O)C#N.F | 72.4 ± 0.7 | 18.5 ± 0.7
N#CC(F)(Br)C=S | F.N#CC(Br)=C=S | 76.4 ± 0.5 | 6.0 ± 0.5